Loss of methane, calculated barrier and reaction energy (electronic energies, gas phase; products apart, ions in contact; closed-shell steps only)

barrier, reaction energy in eV
- CB(C)C(C)(C)C(S)S → C.CB1SC(S)C1(C)C: 1.37 ± 0.03, -0.28 ± 0.03
- C=C=C/C(=C/O)C(C)=O → C.C=C=CC(=C=O)C=O: 2.78 ± 0.02, 1.02 ± 0.02
- CC=[SH+] → C.C#[S+]: 3.08 ± 0.01, 1.41 ± 0.01
- CC/C(Cl)=C(\C)CC(N)O → C.C=C(Cl)C(=C)CC(N)O: 3.60 ± 0.09, 0.92 ± 0.03
- C[C@@](O)(F)[C@H](O)C=O → C.O=CC(O)C(=O)F: 3.88 ± 0.02, 0.43 ± 0.02
- C/C=C(\CC)C/N=C(\C)N → C.C/C=C(\CC)CN=C=N: 4.16 ± 0.03, 0.86 ± 0.03
- CC(CC(N)=O)CN(C)C → C.CN(C)C/C=C/C(N)=O: 4.18 ± 0.09, 0.99 ± 0.03
- CP(C)CC(N)F → C.CP1CC(F)N1: 4.19 ± 0.02, 0.78 ± 0.02
- CCC1=C(C(C)=N)C(C)CC1 → C.CCC1=C(C#N)C(C)CC1: 4.28 ± 0.04, 0.03 ± 0.03
- C=C=NC(C)COCC → C.C#C/N=C\COCC: 4.42 ± 0.03, 1.42 ± 0.03